Computed barriers for different R in [R]C=CO with phosphaethene (addition) (electronic energies, gas phase; relative to separate molecules; lowest routes found)

R = ethyl: C=P.CC/C=C/O → CCC(C=O)CP

barrier, kJ/mol
C=P.O/C=C/O → O=CC(O)CP: 62 ± 2
C=P.O/C=C/C1CCC1 → O=CC(CP)C1CCC1: 67 ± 3
C=P.CC/C=C/O → CCC(C=O)CP: 67 ± 2
C/C=C/O.C=P → CC(C=O)CP: 68 ± 2
C=P.O/C=C/Br → O=CC(Br)CP: 68 ± 2
C=P.O/C=C/c1cccs1 → O=CC(CP)c1cccs1: 72 ± 3
C=CO.C=P → O=CCCP: 72 ± 2
C=P.O/C=C/c1ccncc1 → O=CC(CP)c1ccncc1: 74 ± 3
C=P.CC(C)/C=C/O → CC(C)C(C=O)CP: 75 ± 2
C=C/C=C/O.C=P → C=CC(C=O)CP: 77 ± 2